[1,3] hydrogen shift: 25 computed examples (gas phase, no zero-point energy; closed-shell steps only; from a machine-learned potential)

(reaction energy, barrier; kcal/mol)
CCCC(C)(SC)C(O)=S | CCCC(C)(SC)C(=O)S | -3.8 ± 0.7 | 28.6 ± 0.7
CC[C@@H](O)[C@@](F)(Br)[C@@](C)(N)S | CC[C@@H](O)[C@@](F)(Br)[C@@](C)([NH3+])[S-] | 12.6 ± 0.8 | 32.4 ± 0.8
CCC(=S)CC(C)=C=O | CC/C(S)=C\C(C)=C=O | 1.1 ± 0.6 | 55.2 ± 0.6
C/C(N)=C(\CO)C(=N)CO | CC(=N)C(CO)C(=N)CO | -3.6 ± 0.7 | 58.2 ± 0.7
O=C=CNS | O=C/C=N/S | -13.4 ± 0.3 | 59.2 ± 2.0
C#CCC(O)S(C)(=O)=O | C#CCC(O)S(=C)(=O)O | 46.4 ± 0.7 | 63.5 ± 0.6
C=C(N)C(C)C(=S)Cl | CC(=N)C(C)C(=S)Cl | -3.7 ± 0.6 | 65.5 ± 0.6
O=CC(O)C[N+](=O)[O-] | O=CC(O)/C=[N+](\[O-])O | 12.4 ± 0.6 | 65.8 ± 0.6
[BH3-]/[NH+]=C/CS(C)(=O)=O | [BH3-]/[NH+]=C/CS(=C)(=O)O | 46.0 ± 0.6 | 66.2 ± 0.6
C[Si](C)(Cl)CC(=O)O | C[Si](C)(Cl)C=C(O)O | 23.0 ± 0.6 | 66.5 ± 0.6
COCC(O)N(C)C | CO[CH-]C(O)[NH+](C)C | 60.8 ± 0.6 | 68.9 ± 0.6
CC(=O)CC(C)O | C/C(O)=C\C(C)O | 13.6 ± 0.3 | 69.5 ± 0.3
CC(=O)CCC(O)S(C)(=O)=O | CC(=O)CCC(O)=S(C)(=O)O | 57.9 ± 0.8 | 69.5 ± 0.8
CC(O)[N+](=O)[O-] | C/C(O)=[N+](/[O-])O | 9.5 ± 0.4 | 70.2 ± 0.4
CC(=O)CCCO | C/C(O)=C\CCO | 11.5 ± 0.3 | 70.6 ± 0.3
NC(=O)CCO | N/C(O)=C/CO | 22.4 ± 0.4 | 70.7 ± 0.4
CC(=O)CCC(O)S(C)(=O)=O | C=C(O)CCC(O)S(C)(=O)=O | 11.2 ± 0.8 | 71.1 ± 0.8
C=c1nc(C)c(=C)[nH]1 | C=C1N=C(C)N=C1C | -5.3 ± 0.6 | 71.2 ± 0.6
CC1=NC(C)(C)CC1O | C=C1NC(C)(C)CC1O | 7.6 ± 0.6 | 71.9 ± 0.6
CN(C)CC(N)O | C[NH+](C)C[C-](N)O | 72.3 ± 0.6 | 73.6 ± 0.5
CC(=O)CCCO | C/C(O)=C/CCO | 12.1 ± 0.3 | 74.3 ± 0.3
CCCC(=O)C(=O)Cl | CC/C=C(\O)C(=O)Cl | 1.0 ± 0.6 | 75.1 ± 0.6
O=CC(O)C[SiH3] | O/C=C(/O)C[SiH3] | 9.3 ± 0.4 | 76.0 ± 0.4
CC(O)CN | C[C-](O)C[NH3+] | 73.9 ± 0.3 | 76.3 ± 0.3
COC(O)COC(C)=O | C=C(O)OCC(O)OC | 26.1 ± 0.4 | 77.3 ± 0.4